Loss of hydrogen cyanide, calculated (gas phase, no zero-point energy; products apart; closed-shell steps only; from a machine-learned potential)

(barrier, reaction energy; kcal/mol)
- CC12C=C1ON=CC2 → C#N.C=C(C)C=C=O: 12.7 ± 0.6, -65.1 ± 0.6
- C=NSC1=CC(C)(O)CC1=C → C#N.C=C1CC(C)(O)CC1=S: 36.1 ± 0.8, -3.6 ± 0.8
- C=NC(=C=C(C)F)CN → C#N.CC(F)C#CCN: 47.0 ± 0.6, +4.4 ± 0.6
- CC1=C(N(C)C=N)CC=CC1 → C#N.C/N=C1\CC=CCC1C: 47.8 ± 0.8, +14.5 ± 0.8
- C/C=C/C/C(C)=C(/C)SC#N → C#N.C/C=C/C=C(/C)C(C)=S: 52.2 ± 0.8, +20.0 ± 0.8
- N=C/N=C\Cl → C#N.N=CCl: 63.1 ± 0.4, +7.1 ± 0.4